Computed barriers and reaction energies (gas phase, electronic energies; relative to separate molecules)

CC(N)(F)[CH:1]=[NH:2].FC1=[CH:3]OC[NH:4]1>>C[C@](N)(F)[C@@H:1]([NH2:2])[C@H:3]1OC[N:4]=C1F
broken N4–H5; formed C1–C3, N2–H5
activation energy 19 ± 1 kcal/mol; energy change -38 ± 1 kcal/mol

CC(N)(F)[CH:1]=[NH:2].FC1=[CH:3]OC[NH:4]1>>C[C@](N)(F)[CH2:1][NH:2][C@H:3]1OC[N:4]=C1F
broken N4–H5; formed C1–H5, N2–C3
activation energy 34 ± 1 kcal/mol; energy change -39 ± 1 kcal/mol

C=[C:1]=CN=C=C(C)C=[NH:2]>>C=[C:1]1C=N[C]C(C)=C[NH:2]1
formed C1–N2
activation energy 36 ± 1 kcal/mol; energy change +5 ± 1 kcal/mol

C=[C:1]=[CH:2]N=[C:3]=C(C)C=[NH:4]>>C=[C:1]1[CH:2]2N=[C:3]2C(C)=C[NH:4]1
formed C1–N4, C2–C3
activation energy 45 ± 1 kcal/mol; energy change -9 ± 1 kcal/mol

C=[C:1]=[CH:2]N=[C:3]=C(C=N)[CH3:4]>>C=[CH:1][CH:2]1N=[C:3]1C(C=N)=[CH2:4]
broken C4–H5; formed C1–H5, C2–C3
activation energy 58 ± 1 kcal/mol; energy change -2 ± 1 kcal/mol

C1CC(=[C:2]=[O:1])S1.CCC1CN1[OH:3]>>CCC1CN1[O:3]/[C:2](=C1/CCS1)[OH:1]
broken O3–H4; formed O1–H4, C2–O3
activation energy 28 ± 1 kcal/mol; energy change -23 ± 1 kcal/mol

CCC1C[N:5]1O.O=[C:1]=[C:2]1C[CH2:3][S:4]1>>CCC1C[N+:5]1(O)[C:1](=O)[C:2]1([S-:4])C[CH2:3]1
broken C3–S4; formed C1–N5, C2–C3
activation energy 36 ± 2 kcal/mol; energy change -13 ± 1 kcal/mol